Computed reactant, transition state and product (gas phase, electronic energies; ±0.5 kcal/mol)

CC1C=C(N)C=N1 → CC1=NC=C(N)C1 ([1,5] hydrogen shift)

15
reactant, positions in Å
C -1.60 -1.31 0.82
C -0.64 -0.93 -0.30
C -0.50 0.55 -0.51
C 0.80 0.87 -0.37
N 1.48 2.07 -0.53
C 1.49 -0.39 -0.06
N 0.71 -1.41 0.00
H -1.61 -2.39 0.95
H -2.60 -0.97 0.59
H -1.28 -0.85 1.76
H -0.95 -1.43 -1.22
H -1.32 1.22 -0.74
H 2.28 2.16 0.07
H 0.89 2.88 -0.48
H 2.55 -0.48 0.12

15
transition state, 31 kcal/mol above the reactant
C -1.78 -1.48 0.80
C -0.56 -0.81 0.27
C -0.48 0.56 -0.29
C 0.90 0.84 -0.36
N 1.48 1.97 -0.96
C 1.54 -0.30 0.13
N 0.69 -1.28 0.49
H -1.67 -2.56 0.75
H -2.67 -1.18 0.24
H -1.94 -1.19 1.84
H -0.66 -0.57 -0.99
H -1.32 1.19 -0.51
H 2.48 1.99 -0.83
H 1.09 2.84 -0.62
H 2.60 -0.45 0.17

15
product, 0 kcal/mol relative to the reactant
C -1.78 -1.56 0.78
C -0.53 -0.85 0.38
C -0.51 0.50 -0.29
C 0.96 0.73 -0.42
N 1.50 1.83 -1.08
C 1.58 -0.35 0.10
N 0.65 -1.31 0.59
H -1.52 -2.50 1.26
H -2.41 -1.77 -0.09
H -2.36 -0.96 1.48
H -1.00 0.48 -1.27
H -1.01 1.26 0.31
H 2.49 1.95 -0.94
H 1.00 2.69 -0.90
H 2.64 -0.55 0.17

Bond lengths, start to saddle to product (Å; atoms in order): C2-H11 1.09, 1.29, 2.17; C3-H11 2.15, 1.34, 1.09


C/N=C1/SCCC1Cl → C=NC1=CCCS1.Cl (loss of hydrogen chloride)

16
reactant, positions in Å
C 1.93 1.43 -1.16
N 1.72 0.88 0.17
C 0.67 0.24 0.44
S 0.47 -0.47 2.05
C -0.86 -1.56 1.49
C -1.59 -0.77 0.41
C -0.52 -0.11 -0.45
Cl -1.21 1.34 -1.25
H 3.01 1.44 -1.35
H 1.44 0.86 -1.95
H 1.57 2.45 -1.21
H -0.44 -2.49 1.11
H -1.51 -1.79 2.34
H -2.18 0.01 0.88
H -2.25 -1.40 -0.18
H -0.19 -0.77 -1.25

16
transition state, 53 kcal/mol above the reactant
C 1.84 1.31 -1.13
N 1.82 0.75 0.11
C 0.82 -0.06 0.40
S 0.56 -0.56 2.08
C -0.88 -1.55 1.59
C -1.43 -0.91 0.31
C -0.26 -0.36 -0.42
Cl -0.93 2.13 -1.00
H 2.65 2.01 -1.30
H 1.58 0.70 -2.00
H 0.72 1.94 -1.09
H -0.56 -2.58 1.40
H -1.60 -1.55 2.40
H -2.07 -0.06 0.55
H -2.01 -1.61 -0.29
H -0.21 -0.31 -1.49

16
product, 12 kcal/mol relative to the reactant
C 1.83 1.08 -1.19
N 0.95 1.25 -0.29
C 0.15 0.17 0.08
S -0.05 -0.14 1.80
C -0.86 -1.72 1.40
C -1.49 -1.55 0.02
C -0.59 -0.61 -0.73
Cl 1.15 4.28 0.49
H 2.42 1.93 -1.51
H 2.02 0.11 -1.64
H 0.95 3.01 0.28
H -0.10 -2.49 1.38
H -1.58 -1.95 2.18
H -2.49 -1.11 0.10
H -1.60 -2.51 -0.48
H -0.64 -0.46 -1.79

Bond lengths, start to saddle to product (Å; atoms in order): C1-H11 1.09, 1.28, 2.58; C7-Cl8 1.79, 2.65, 5.33; Cl8-H11 3.00, 1.66, 1.31